[1,3] hydrogen shift, calculated barrier and reaction energy (gas phase, electronic energies; closed-shell steps only)

(barrier, reaction energy; kcal/mol)
- CC(CF)/C(NC=O)=C1/CO1 → C[C@@H](CF)/C(=N\C=O)[C@@H]1CO1: 71.3 ± 0.8, -1.8 ± 0.8
- NC(=C=C(N=O)NO)C=O → N/C(C=O)=C/C(N=O)=N/O: 48.1 ± 2.1, -21.4 ± 2.1
- COCS/C(C)=N\C(C)NO → C=C(NC(C)NO)SCOC: 69.2 ± 0.8, 5.4 ± 0.8
- CC/N=N/C(C=N)OC → CC/N=N/C(=C\N)OC: 63.0 ± 0.6, -4.3 ± 0.6
- CC(C)(F)O/N=C(\N)NS → CC(C)(F)O/N=C(\[NH3+])[N-]S: 53.0 ± 0.7, 33.1 ± 0.7